Computed reactant, transition state and product (gas phase, no zero-point energy; ±0.6 kcal/mol)

C=C/C=C/N[N+](=O)[O-] → C=C/C=C/N=[N+](\[O-])O ([1,3] hydrogen shift)

14
reactant, positions in Å
C 0.512 -0.263 -0.226
C -0.589 0.356 0.225
N 0.545 -0.925 -1.445
N 1.660 -1.557 -1.907
O 2.659 -1.529 -1.211
O 1.537 -2.097 -2.997
C -0.621 1.046 1.497
C -1.704 1.671 1.973
H 1.446 -0.296 0.313
H -1.496 0.350 -0.368
H -0.229 -1.000 -2.082
H 0.294 1.043 2.079
H -1.687 2.175 2.927
H -2.630 1.690 1.413

14
transition state, 35.7 kcal/mol above the reactant
C 0.501 -0.236 -0.182
C -0.601 0.384 0.269
N 0.524 -0.895 -1.400
N 1.621 -1.493 -1.813
O 2.698 -1.582 -1.285
O 1.271 -1.994 -2.976
C -0.636 1.074 1.539
C -1.723 1.699 2.011
H 1.435 -0.265 0.365
H -1.503 0.371 -0.333
H 0.189 -1.388 -2.537
H 0.278 1.073 2.123
H -1.710 2.204 2.964
H -2.646 1.714 1.448

14
product, 5.2 kcal/mol relative to the reactant
C 0.464 -0.216 -0.167
C -0.600 0.424 0.348
N 0.341 -0.836 -1.409
N 1.404 -1.411 -1.802
O 2.505 -1.519 -1.296
O 1.265 -2.023 -3.037
C -0.563 1.095 1.628
C -1.617 1.736 2.153
H 1.418 -0.273 0.341
H -1.525 0.441 -0.216
H 0.344 -1.827 -3.263
H 0.374 1.064 2.172
H -1.555 2.228 3.112
H -2.560 1.779 1.626

Bond lengths, start to saddle to product (Å; atoms in order): N3–H11 1.01, 1.28, 2.10; O6–H11 2.27, 1.32, 0.97